Lowest calculated barriers found (gas phase, no zero-point energy; products apart; machine-learned potential, ±2 kJ/mol)

CBC/C(F)=C/O
- CB1CC1(F)CO: ΔE = 70 kJ/mol, activation energy 171 kJ/mol
- CBC=C=CO.F: ΔE = 98 kJ/mol, activation energy 250 kJ/mol  (loss of hydrogen fluoride)